Computed reactant, transition state and product (electronic energies, gas phase; machine-learned potential, ±0.03 eV)

C#CCCC(=O)/N=C/Br → C=C=COC(=C)/N=C/Br ([3,3] sigmatropic shift)

Reactant (Å):
C 0.62 1.38 0.23
C 0.75 0.58 -1.05
O 1.80 0.34 -1.59
N -0.50 0.21 -1.61
C -0.70 -1.02 -1.78
C -0.38 0.75 1.20
C -0.03 -0.63 1.53
C 0.30 -1.77 1.74
Br -2.30 -1.65 -2.57
H 1.61 1.45 0.67
H 0.28 2.38 -0.04
H -0.02 -1.82 -1.51
H -0.41 1.34 2.12
H -1.38 0.77 0.77
H 0.59 -2.77 1.95

Transition state (Å), 2.33 eV above it:
C 0.44 1.45 0.07
C 0.45 0.29 -0.69
O 1.23 -0.70 -0.36
N -0.63 0.09 -1.58
C -0.72 -1.04 -2.13
C -0.39 0.70 1.74
C 0.15 -0.57 1.85
C 0.85 -1.33 1.10
Br -2.14 -1.41 -3.31
H 1.37 1.71 0.56
H -0.21 2.25 -0.23
H -0.04 -1.87 -2.00
H -0.00 1.48 2.39
H -1.45 0.78 1.54
H 1.29 -2.31 1.10

Product (Å), at 1.18 eV:
C 1.26 1.77 -0.72
C 0.74 0.55 -0.85
O 1.41 -0.55 -0.34
N -0.45 0.35 -1.56
C -0.87 -0.83 -1.73
C -1.13 -0.09 2.18
C -0.10 -0.56 1.52
C 0.91 -1.05 0.85
Br -2.47 -1.13 -2.67
H 2.18 1.91 -0.18
H 0.75 2.60 -1.17
H -0.40 -1.74 -1.38
H -1.00 0.68 2.93
H -2.13 -0.44 1.98
H 1.48 -1.91 1.18

Changing bonds at start, saddle and product (Å; atoms numbered as listed): C1–C6 1.53, 2.01, 4.19; O3–C8 4.21, 1.63, 1.38